Calculated reactions and barriers (gas phase, no zero-point energy; relative to separate molecules; products in contact)

N#CCCC(=O)[CH:2]=[CH2:1].[O+](=[O:3])[O-:4]>>N#CCCC(=O)[CH:2]1[CH2:1][O:4]O[O:3]1
formed C1-O4, C2-O3
Ea = 4 ± 1 kcal/mol, ΔE = -53 ± 1 kcal/mol

C=[CH:1]C(=O)CCC#N.[O+](=[O:2])[O-:3]>>C=[C:1](C(=O)CCC#N)[O:2]O[OH:3]
broken C1-H4; formed C1-O2, H4-O3
Ea = 36 ± 2 kcal/mol, ΔE = -46 ± 1 kcal/mol

N#CCCC(=O)C=[CH2:1].[O+](=[O:2])[O-:3]>>N#CCCC(=O)/C=[CH:1]\[O:2]O[OH:3]
broken C1-H4; formed C1-O2, H4-O3
Ea = 38 ± 2 kcal/mol, ΔE = -46 ± 1 kcal/mol

O=C(CS)[CH:2]=[CH2:1].[O+](=[O:3])[O-:4]>>O=C(CS)[CH:2]1[CH2:1][O:3]O[O:4]1
formed C1-O3, C2-O4
Ea = 2 ± 1 kcal/mol, ΔE = -54 ± 1 kcal/mol

C=CC(=O)C[SH:1].[O:2]=[O+:3][O-:4]>>C=CC(=O)C[S+:1]=[O:2].[O-:3][OH:4]
broken S1-H5, O2-O3; formed S1-O2, H5-O4
Ea = 12 ± 1 kcal/mol, ΔE = -49 ± 2 kcal/mol

C=C[C:1](CS)=[O:2].[O+](=[O:3])[O-:4]>>C=C[C:1]1(CS)[O:2][O:3]O[O:4]1
formed C1-O4, O2-O3
Ea = 21 ± 1 kcal/mol, ΔE = 9 ± 1 kcal/mol

Cc1ccc(CC(=O)[CH:2]=[CH2:1])cc1.[O+](=[O:3])[O-:4]>>Cc1ccc(CC(=O)[CH:2]2[CH2:1][O:3]O[O:4]2)cc1
formed C1-O3, C2-O4
Ea = 2 ± 1 kcal/mol, ΔE = -55 ± 1 kcal/mol

C=[CH:1]C(=O)Cc1ccc(C)cc1.[O+](=[O:2])[O-:3]>>C=[C:1](C(=O)Cc1ccc(C)cc1)[O:2]O[OH:3]
broken C1-H4; formed C1-O2, H4-O3
Ea = 32 ± 2 kcal/mol, ΔE = -44 ± 1 kcal/mol

CC(=O)/[CH:2]=[CH:1]\Cc1ccccc1.[O+](=[O:3])[O-:4]>>CC(=O)[C@H:2]1[C@@H:1](Cc2ccccc2)[O:3]O[O:4]1
formed C1-O3, C2-O4
Ea = 3 ± 1 kcal/mol, ΔE = -55 ± 1 kcal/mol

C[C:1](/C=C\Cc1ccccc1)=[O:2].[O+](=[O:3])[O-:4]>>C[C:1]1(/C=C\Cc2ccccc2)[O:2][O:3]O[O:4]1
formed C1-O4, O2-O3
Ea = 23 ± 1 kcal/mol, ΔE = 11 ± 1 kcal/mol